Calculated reactions, lowest barriers found (electronic energies, gas phase; products apart; from a machine-learned potential, ±0.03 eV)

{
  "reactant": "C[C@](N)(O)[C@H](CN)CON=S",
  "reactions_ev": [
    {
      "product": "C[C@](N)(OS#N)[C@H](CN)CO",
      "reaction_energy": -1.01,
      "barrier": 1.71
    },
    {
      "product": "CC(=O)C(CN)CON=S.N",
      "reaction_energy": 0.39,
      "barrier": 1.84,
      "type": "loss of ammonia"
    },
    {
      "product": "CC(=N)C(CN)CON=S.O",
      "reaction_energy": 0.59,
      "barrier": 2.46,
      "type": "loss of water"
    },
    {
      "product": "[CH2-][C@]([NH3+])(O)[C@H](CN)CON=S",
      "reaction_energy": 3.01,
      "barrier": 3.32,
      "type": "[1,3] hydrogen shift"
    },
    {
      "product": "CC(N)=O.NCCCON=S",
      "reaction_energy": 0.06,
      "barrier": 3.43
    }
  ]
}